Calculated reactions, lowest barriers found (electronic energies, gas phase; relative to separate molecules; machine-learned potential)

reaction, reaction energy, barrier (kJ/mol)
C=CC(=C)C.CS(=O)(=O)CCBr >> C/C=C(/C)CC(Br)CS(C)(=O)=O  -94 ± 4  227 ± 9
C=CC(=C)C.CS(=O)(=O)CCBr >> C=C(C)C(C)OS(=C)(=O)CCBr  129 ± 4  248 ± 4
C=CC(=C)C.CS(=O)(=O)CCBr >> C=C(C)CCOS(=C)(=O)CCBr  148 ± 4  275 ± 4
C=CC(=C)C.CS(=O)(=O)CCBr >> CC1=CCS(C)(=O)(CCBr)OC1  167 ± 4  309 ± 4